Computed reactions, easiest found (gas phase, no zero-point energy; relative to separate molecules; ±0.9 kcal/mol)

Reactant: Br.Cc1ccc(-c2ccc[nH]2)cc1
Product: Cc1ccc(C2(Br)CC=CN2)cc1
Barrier: 15.7 kcal/mol
Reaction energy: +3.9 kcal/mol

Reactant: Br.Cc1ccc(-c2ccc[nH]2)cc1
Product: Cc1ccc([C@H]2C=C[C@H](Br)N2)cc1
Barrier: 19.3 kcal/mol
Reaction energy: +5.0 kcal/mol

Reactant: Br.Cc1ccc(-c2ccc[nH]2)cc1
Product: CC1=CC=C(c2ccc[nH]2)CC1Br
Barrier: 34.1 kcal/mol
Reaction energy: +7.8 kcal/mol

Reactant: Br.Cc1ccc(-c2ccc[nH]2)cc1
Product: CC1=CC=C(c2ccc[nH]2)C(Br)C1
Barrier: 39.9 kcal/mol
Reaction energy: +8.1 kcal/mol